Easiest reactions found, calculated (gas phase, no zero-point energy; products apart; closed-shell steps only; machine-learned potential)

product, reaction energy, barrier (eV)

CC1(C)CC(CF)S1
C=C(C)CC(S)CF	0.23 ± 0.02	2.26 ± 0.09
CC1(C)CC(F)CS1	-0.66 ± 0.02	2.40 ± 0.02
CC(C)(S)C/C=C\F	0.21 ± 0.02	2.55 ± 0.09
C=C1CC(C)(C)S1.F	0.45 ± 0.02	2.88 ± 0.03
C=CCF.CC(C)=S	1.15 ± 0.03	2.99 ± 0.02

* * *

CC1=C=NC(F)=N1
C[C-](C#N)[N+]#CF	-1.07 ± 0.09	0.60 ± 0.09
C=C1C=NC(F)=N1	-3.01 ± 0.09	1.39 ± 0.09
[C-]#[N+]/C(F)=N\C=C	-1.66 ± 0.09	1.75 ± 0.09

* * *

CCC(=N)C(N)(N)N
CCC(=N)C(=N)N.N	0.10 ± 0.03	2.40 ± 0.02
C/C=C(/N)C(N)(N)N	0.26 ± 0.02	4.05 ± 0.02
CC.N#CC(N)(N)N	0.45 ± 0.03	4.64 ± 0.09

* * *

CCC1=CC(N)C1
C=C(/C=C/N)CC	-0.57 ± 0.02	1.08 ± 0.02
C=C(/C=C\N)CC	-0.55 ± 0.02	1.87 ± 0.02
CCC1=CC([NH3+])[CH-]1	2.89 ± 0.02	3.01 ± 0.02
CC/C(C)=C/C=N	-0.65 ± 0.02	3.76 ± 0.02
CC=C=CC(C)N	0.18 ± 0.02	4.40 ± 0.02